Loss of acetic acid: 4 computed examples (gas phase, no zero-point energy; closed-shell steps only; ±0.03 eV)

(barrier; eV)
- CC(=O)ONCc1ccc(Cl)cc1 → CC(=O)O.N=Cc1ccc(Cl)cc1: 1.86
- CC(=O)ONCO → CC(=O)O.N=CO: 1.98
- C#CCCNOC(C)=O → C#CCC=N.CC(=O)O: 1.91
- CC(=O)ONCOC(F)(F)F → CC(=O)O.N=COC(F)(F)F: 2.04